Lowest calculated barriers found (electronic energies, gas phase; products apart; from a machine-learned potential)

product, barrier, reaction energy (kcal/mol)

Start: CCC(C)(Br)OC#N
C=C(Br)CC.N=C=O	35 ± 1	-5 ± 1
C/C=C(\C)Br.N=C=O	35 ± 1	-6 ± 1
Br.C=C(CC)OC#N	52 ± 1	22 ± 1
CC(C)(CBr)OC#N	74 ± 1	-2 ± 1

Start: C=C(P)[Si](N)(F)CC
C=CP[Si](N)(F)CC	51 ± 2	-2 ± 1
CC[Si](N)(F)C(C)=P	66 ± 1	-3 ± 1
C=C=P.CC[SiH](N)F	72 ± 1	40 ± 1
C=CP.CC[Si](=N)F	79 ± 1	60 ± 1
C=C(P)[Si](=N)F.CC	81 ± 1	53 ± 1